Retro-[2+2] cycloaddition: 6 computed examples (gas phase, no zero-point energy; products apart; closed-shell steps only; from a machine-learned potential)

(barrier, reaction energy; kcal/mol)
CC1(O)ONC1=S → CC(=O)O.N=C=S: 28.3 ± 2.1, -59.1 ± 0.5
N=C[C@H]1CN[C@@H]1O → C=CC=N.N=CO: 52.6 ± 0.5, +2.1 ± 0.5
CO[C@]1(N)CO[C@@H]1S → C=O.CO/C(N)=C\S: 58.9 ± 2.1, +11.2 ± 0.6
O=C1CNC1(Cl)CCl → C=N.O=C=C(Cl)CCl: 59.0 ± 0.6, +29.3 ± 0.6
B/C=C1/CCC1C → BC=C=C.C=CC: 60.9 ± 0.5, +31.1 ± 0.5
N[C@](O)(F)[C@H]1CCO1 → C=CC(N)(O)F.C=O: 68.4 ± 0.6, +14.4 ± 0.6